Calculated reaction energies (electronic energies, gas phase; products apart; closed-shell steps only; from a machine-learned potential, ±0.6 kcal/mol)

reaction, reaction energy (kcal/mol)
C=CC(C)ON(C)CO>>C=CC(C)ONC.C=O  23.1
C=CC(C)ON(C)CO>>C=CC(C)O.C=NCO  -12.9
C=CC(C)ON(C)CO>>CC1CCOCN(C)O1  -8.9
CC/C(C#N)=C(/C)C(O)NC>>CC/C(C#N)=C(/C)C=O.CN  12.3
CC/C(C#N)=C(/C)C(O)NC>>CC/C(C#N)=C(C)\C=N\C.O  5.8
CC/C(C#N)=C(/C)C(O)NC>>C/C=C(C#N)\C(C)=C\O.CN  20.2
C[C@H](Cl)[C@](C)(CS)SS>>C=CC(C)(CS)SS.Cl  19.4
C[C@H](Cl)[C@](C)(CS)SS>>CC(CC(C)Cl)=S=S.S  18.2
C[C@H](Cl)[C@](C)(CS)SS>>C=S.C[C@@H](SS)[C@H](C)Cl  27.9